Calculated barriers (gas phase, electronic energies; machine-learned potential, ±1.8 kJ/mol)

From O=C1CC(Cl)N1
- Cl.O=C1CC=N1: Ea = 185 kJ/mol
- N=CCC(=O)Cl: Ea = 195 kJ/mol
- Cl.O=C1C=CN1: Ea = 215 kJ/mol
- C=CCl.N=C=O: Ea = 228 kJ/mol
- OC1=NC(Cl)C1: Ea = 271 kJ/mol